Calculated reaction energies (gas phase, electronic energies; reactants and products apart; closed-shell steps only)

{"reactant": "O=C1ON=C=C2CC12", "reactions_kj_mol": [{"product": "N#C[C@@]12C[C@@H]1C(=O)O2", "reaction_energy": -342, "error": 2, "type": "[1,3] shift of a group"}, {"product": "O=C=CCC#CN=O", "reaction_energy": -14, "error": 2}]}

---

{"reactant": "C/C=C(\\F)CCC", "reactions_kj_mol": [{"product": "C=C.C=C(F)CC", "reaction_energy": 114, "error": 2, "type": "loss of ethylene"}, {"product": "CC=C=CCC.F", "reaction_energy": 113, "error": 2, "type": "loss of hydrogen fluoride"}]}

---

{"reactant": "O=C(OO)N1C=CC1", "reactions_kj_mol": [{"product": "C=C/C=N/C(=O)OO", "reaction_energy": -64, "error": 2, "type": "ring opening"}, {"product": "C=C/C=N\\C(=O)OO", "reaction_energy": -56, "error": 2, "type": "ring opening"}, {"product": "OO[C@@]1(O)[C@@H]2C=CN21", "reaction_energy": 202, "error": 2}, {"product": "O=C1OOC2[CH-]C[NH+]12", "reaction_energy": 348, "error": 3}]}

---

{"reactant": "C=C(O)C(/N=N/C)=C(C)C", "reactions_kj_mol": [{"product": "C=C(C)C(/N=N/C)=C(\\C)O", "reaction_energy": -44, "error": 3, "type": "[1,5] hydrogen shift"}]}

---

{"reactant": "NCC1SCC(O)=C1O", "reactions_kj_mol": [{"product": "C=C(O)[C@@]1(O)S[C@@H]1CN", "reaction_energy": 73, "error": 3, "type": "[1,3] shift of a group"}, {"product": "C=N.OC1=CSCC1O", "reaction_energy": 134, "error": 3}, {"product": "NC[C@@H]1SCC(=O)[C@@H]1O", "reaction_energy": -23, "error": 3}, {"product": "NC[C@@H]1SC[C@H](O)C1=O", "reaction_energy": -17, "error": 3}, {"product": "C=N.OC1=C(O)CSC1", "reaction_energy": 126, "error": 3}]}

---

{"reactant": "CN(C)/C=C/NO", "reactions_kj_mol": [{"product": "CN(C)C(O)C=N", "reaction_energy": -175, "error": 2, "type": "[1,3] shift of a group"}, {"product": "CN(C)C/C=[NH+]\\[O-]", "reaction_energy": 0, "error": 2, "type": "[1,4] hydrogen shift"}, {"product": "CN(C)C/C=N/O", "reaction_energy": -45, "error": 2, "type": "[1,3] hydrogen shift"}, {"product": "C[N+](C)=CCN[O-]", "reaction_energy": 107, "error": 9, "type": "[1,3] hydrogen shift"}]}

---

{"reactant": "C=C(OCN)C1=C(N)C1", "reactions_kj_mol": [{"product": "C=N.CC(=O)C1=C(N)C1", "reaction_energy": 27, "error": 3}, {"product": "C/C(OCN)=C1/CC1=N", "reaction_energy": -21, "error": 3, "type": "[1,5] hydrogen shift"}, {"product": "C=C([C]N)C(=C)OCN", "reaction_energy": 31, "error": 3, "type": "ring opening"}, {"product": "C/C(OCN)=C1C=C\\1N", "reaction_energy": 36, "error": 3, "type": "[1,5] hydrogen shift"}, {"product": "C=C(C=N)C(=C)OCN", "reaction_energy": -121, "error": 3}, {"product": "C=C(OCN)C(C)=C=N", "reaction_energy": -91, "error": 3}]}

---

{"reactant": "CC/N=C(/POC)C(C)N", "reactions_kj_mol": [{"product": "CCN/C(=P/OC)C(C)N", "reaction_energy": -33, "error": 3, "type": "[1,3] hydrogen shift"}, {"product": "C=O.CCNC(=P)C(C)N", "reaction_energy": 65, "error": 3, "type": "loss of formaldehyde"}, {"product": "CCN1[C@@H]([C@H](C)N)P1OC", "reaction_energy": -30, "error": 3}, {"product": "CCN[C@@]1(POC)N[C@H]1C", "reaction_energy": 47, "error": 3}, {"product": "CC/N=C(/PO)C(C)NC", "reaction_energy": -44, "error": 3}, {"product": "CC=N.COP.[C-]#[N+]CC", "reaction_energy": 168, "error": 3}, {"product": "C.C=N/C(POC)=C(/C)N", "reaction_energy": 29, "error": 3, "type": "loss of methane"}, {"product": "CCN.CCN=C=POC", "reaction_energy": 101, "error": 3}]}

---

{"reactant": "Fc1c(Cl)nnp1S", "reactions_kj_mol": [{"product": "FC1=P(=S)NN=C1Cl", "reaction_energy": -75, "error": 2, "type": "hydrogen shift"}, {"product": "FC1C(Cl)=NN2SP12", "reaction_energy": 27, "error": 2}]}

---

{"reactant": "C1N=N[C@@H]2O[C@H]12.CSC1=C2OC21", "reactions_kj_mol": [{"product": "CSC1=CO[C@@H]1N1N=C[C@H]2O[C@H]21", "reaction_energy": -361, "error": 4}]}

---

{"reactant": "CC(O)(O)[C@@H](N)CO[C@@H](N)F", "reactions_kj_mol": [{"product": "CC(O)(O)C(N)COC=N.F", "reaction_energy": 38, "error": 3, "type": "loss of hydrogen fluoride"}, {"product": "CC(=O)[C@@H](N)CO[C@@H](N)F.O", "reaction_energy": 47, "error": 3, "type": "loss of water"}, {"product": "CC(O)(O)C(N)CO.N=CF", "reaction_energy": 85, "error": 3}, {"product": "C=C(O)[C@@H](N)CO[C@@H](N)F.O", "reaction_energy": 102, "error": 3, "type": "loss of water"}, {"product": "C.N[C@@H](F)OC[C@H](N)C(=O)O", "reaction_energy": 4, "error": 3, "type": "loss of methane"}]}

---

{"reactant": "CCOC1CCN(O)C1=O", "reactions_kj_mol": [{"product": "CCO.O=C1C=CCN1O", "reaction_energy": 64, "error": 3, "type": "loss of ethanol"}, {"product": "CCOC1CC=NC1=O.O", "reaction_energy": -67, "error": 3, "type": "loss of water"}, {"product": "CCOC1=C([O-])[NH+](O)CC1", "reaction_energy": 141, "error": 3, "type": "hydrogen shift"}, {"product": "C=CC(OCC)/C(O)=N/O", "reaction_energy": 83, "error": 3}, {"product": "CCOC([C]O)CCN=O", "reaction_energy": 351, "error": 3}]}